Computed reactant, transition state and product (gas phase, no zero-point energy; from a machine-learned potential, ±3 kJ/mol)

NC(C=O)=C(CO)CO → NC1=C(CO)COC1O

18
reactant, positions in Å
N 0.797 1.991 -0.735
C 0.160 0.771 -0.843
C -0.665 0.683 -2.074
O -0.817 1.641 -2.801
C 0.251 -0.262 0.031
C 0.989 -0.140 1.330
O 0.119 -0.359 2.448
C -0.409 -1.600 -0.169
O -1.627 -1.735 0.552
H 1.055 2.314 0.178
H 0.400 2.696 -1.337
H -1.156 -0.270 -2.290
H 1.742 -0.923 1.405
H 1.506 0.815 1.436
H -0.508 0.368 2.471
H 0.298 -2.376 0.144
H -0.653 -1.797 -1.208
H -1.402 -1.615 1.479

18
transition state, 162 kJ/mol above the reactant
N 0.769 1.677 -1.177
C 0.092 0.554 -0.736
C -1.208 0.264 -1.435
O -2.267 0.951 -1.053
C 0.410 -0.339 0.210
C 1.556 -0.294 1.158
O 1.126 -0.203 2.514
C -0.604 -1.442 0.281
O -1.620 -1.088 -0.688
H 1.504 2.003 -0.571
H 0.149 2.428 -1.441
H -1.112 0.019 -2.499
H 2.144 -1.210 1.109
H 2.227 0.532 0.908
H 0.547 0.558 2.584
H -1.071 -1.534 1.261
H -0.204 -2.414 -0.007
H -2.356 -0.259 -0.399

18
product, -24 kJ/mol relative to the reactant
N 0.602 1.708 -1.073
C 0.044 0.512 -0.663
C -1.208 0.047 -1.356
O -2.259 0.971 -1.251
C 0.440 -0.400 0.233
C 1.603 -0.344 1.157
O 1.213 -0.354 2.528
C -0.504 -1.563 0.175
O -1.536 -1.171 -0.735
H 1.288 2.102 -0.450
H -0.087 2.387 -1.354
H -1.069 -0.088 -2.431
H 2.236 -1.224 1.039
H 2.224 0.531 0.938
H 0.570 0.347 2.650
H -0.952 -1.800 1.141
H -0.018 -2.466 -0.205
H -2.507 1.006 -0.322

Bond lengths, start to saddle to product (Å; atoms in order): O9–H18 0.96, 1.15, 2.42; C3–O9 3.70, 1.60, 1.40; O4–H18 5.41, 1.38, 0.96


C=CCC(=O)O/N=C/COC → C=CCC(=O)O.COCC#N

22
reactant, positions in Å
C 0.844 -1.111 -3.014
C 0.477 -1.513 -1.605
O 0.011 -2.562 -1.273
O 0.725 -0.461 -0.765
N 0.410 -0.765 0.581
C 0.463 0.303 1.270
C -0.301 -0.399 -3.678
C -0.195 0.818 -4.204
C 0.235 0.188 2.737
O -0.791 1.084 3.090
C -1.008 1.100 4.485
H 1.080 -2.029 -3.547
H 1.722 -0.467 -2.993
H 0.667 1.273 0.828
H -1.242 -0.934 -3.716
H 0.741 1.359 -4.170
H -1.034 1.302 -4.679
H 1.162 0.440 3.269
H -0.029 -0.845 2.981
H -0.154 1.536 5.010
H -1.891 1.707 4.659
H -1.182 0.091 4.866

22
transition state, 152 kJ/mol above the reactant
C 0.977 -0.087 -2.898
C 0.980 -0.078 -1.385
O 0.038 0.501 -0.769
O 1.960 -0.655 -0.822
N 1.803 -1.011 1.028
C 0.777 -0.475 1.422
C -0.291 0.441 -3.490
C -0.343 1.483 -4.316
C 0.285 -0.510 2.839
O -1.101 -0.301 2.819
C -1.632 -0.326 4.127
H 1.168 -1.115 -3.210
H 1.833 0.504 -3.226
H 0.210 0.134 0.469
H -1.205 -0.071 -3.215
H 0.551 2.023 -4.597
H -1.281 1.825 -4.729
H 0.796 0.290 3.386
H 0.533 -1.465 3.313
H -1.197 0.466 4.743
H -2.702 -0.164 4.038
H -1.451 -1.290 4.608

22
product, -163 kJ/mol relative to the reactant
C 1.283 -0.073 -3.763
C 1.323 -0.176 -2.257
O 0.174 -0.658 -1.767
O 2.267 0.130 -1.574
N 0.007 -0.788 1.110
C -0.106 -0.717 2.255
C 0.128 0.754 -4.243
C 0.263 1.856 -4.978
C -0.204 -0.628 3.715
O -1.544 -0.426 4.062
C -1.695 -0.367 5.467
H 1.190 -1.090 -4.151
H 2.230 0.345 -4.095
H 0.235 -0.686 -0.795
H -0.857 0.414 -3.950
H 1.237 2.217 -5.279
H -0.601 2.420 -5.301
H 0.432 0.198 4.051
H 0.191 -1.556 4.144
H -1.113 0.456 5.890
H -2.749 -0.202 5.661
H -1.381 -1.304 5.934

Changing bonds at start, saddle and product (Å; atoms numbered as listed): O4–N5 1.42, 1.89, 3.63; C6–H14 1.09, 1.27, 3.07; O3–H14 4.42, 1.30, 0.98


CC#CCC(=O)O/N=C/C(F)(F)F → CC#CCC(=O)O.N#CC(F)(F)F

19
reactant, positions in Å
C 0.589 -1.091 -1.390
C 0.419 -0.728 0.068
O 0.786 0.264 0.618
O -0.218 -1.772 0.689
N -0.216 -1.714 2.109
C -0.958 -0.778 2.535
C 0.699 0.079 -2.251
C 0.780 1.047 -2.963
C 0.884 2.223 -3.820
C -1.099 -0.614 4.025
F -0.703 0.608 4.383
F -2.388 -0.732 4.360
F -0.406 -1.501 4.716
H 1.494 -1.700 -1.451
H -0.238 -1.732 -1.690
H -1.512 -0.088 1.912
H -0.018 2.828 -3.752
H 1.731 2.837 -3.524
H 1.019 1.928 -4.858

19
transition state, 143 kJ/mol above the reactant
C 0.041 -1.140 -1.603
C -0.029 -0.958 -0.104
O -0.483 0.122 0.372
O 0.352 -1.951 0.589
N 0.085 -1.921 2.364
C -0.408 -0.835 2.665
C 0.364 0.090 -2.314
C 0.644 1.107 -2.896
C 0.979 2.340 -3.601
C -0.753 -0.569 4.106
F -0.219 0.590 4.486
F -2.077 -0.480 4.229
F -0.327 -1.504 4.951
H 0.765 -1.927 -1.807
H -0.938 -1.513 -1.908
H -0.550 -0.076 1.544
H 0.142 3.035 -3.578
H 1.837 2.823 -3.139
H 1.222 2.132 -4.641

19
product, -138 kJ/mol relative to the reactant
C 0.152 -1.273 -2.277
C 0.065 -1.332 -0.765
O -0.831 -0.462 -0.285
O 0.703 -2.089 -0.082
N -0.972 -0.508 2.676
C -0.924 -0.524 3.827
C 0.521 0.046 -2.788
C 0.847 1.119 -3.229
C 1.252 2.424 -3.742
C -0.872 -0.544 5.314
F -0.228 0.522 5.757
F -2.101 -0.536 5.803
F -0.246 -1.631 5.730
H 0.879 -2.020 -2.591
H -0.824 -1.555 -2.678
H -0.854 -0.561 0.681
H 0.433 3.136 -3.675
H 2.095 2.813 -3.174
H 1.552 2.344 -4.786

Bond lengths, start to saddle to product (Å; atoms in order): O4–N5 1.42, 1.80, 3.59; C6–H16 1.08, 1.36, 3.15; O3–H16 2.66, 1.19, 0.97